Calculated barriers (electronic energies, gas phase; from a machine-learned potential)

**C1C[Cl+]1**
- C[CH+]Cl: Ea = 121 ± 1 kJ/mol

---

**[O-]CC(Br)c1ccncc1**
- BrC=C1C=C[N-]C=C1.C=O: Ea = 55 ± 3 kJ/mol  (dissociation)
- OCC(Br)C1=C=C[N-]C=C1: Ea = 57 ± 3 kJ/mol  ([1,5] hydrogen shift)
- O=CCc1ccncc1.[Br-]: Ea = 72 ± 3 kJ/mol  (loss of bromide)
- C1=CC2=CCOC2C=N1.[Br-]: Ea = 92 ± 3 kJ/mol  (loss of bromide)
- OCC(Br)=C1C=C[N-]C=C1: Ea = 117 ± 3 kJ/mol  ([1,3] hydrogen shift)
- OCC(Br)c1c[c-]ncc1: Ea = 289 ± 3 kJ/mol  (hydrogen shift)